Easiest reactions found, calculated (gas phase, electronic energies; relative to separate molecules; products apart, ions in contact; closed-shell steps only; from a machine-learned potential)

Start: C=C(Cl)/C=C/C.N#CN1NC(=O)S1
1. C=C(Cl)/C=C/C.N#CN1N=C(O)S1; ΔE = 11.8 ± 0.9 kcal/mol, activation energy 48.9 ± 0.9 kcal/mol  (hydrogen shift, carried by another molecule)

---

Start: COP(=O)([O-])OCO
1. C=O.COP(=O)([O-])O; ΔE = 13.1 ± 0.6 kcal/mol, activation energy 14.8 ± 0.6 kcal/mol  (loss of formaldehyde)

---

Start: COP(=O)([O-])OCS(C)=O
1. [CH2-][S+](O)COP(=O)([O-])OC; ΔE = 22.3 ± 0.7 kcal/mol, activation energy 49.2 ± 0.7 kcal/mol
2. COP(=O)([O-])O[CH-][S+](C)O; ΔE = 29.1 ± 0.7 kcal/mol, activation energy 55.8 ± 0.7 kcal/mol  ([1,3] hydrogen shift)

---

Start: C=NC(F)OCC
1. C/N=C\F.CC=O; ΔE = 6.9 ± 0.5 kcal/mol, activation energy 46.1 ± 0.5 kcal/mol  (loss of acetaldehyde)
2. C/N=C/F.CC=O; ΔE = 7.7 ± 0.5 kcal/mol, activation energy 47.9 ± 0.5 kcal/mol  (loss of acetaldehyde)
3. CCOC/N=C\F; ΔE = 1.2 ± 0.5 kcal/mol, activation energy 66.0 ± 0.5 kcal/mol  ([1,3] shift of a group)
4. C=NCC.O=CF; ΔE = 2.6 ± 0.5 kcal/mol, activation energy 68.0 ± 0.5 kcal/mol
5. C=C.C=NC(O)F; ΔE = 16.6 ± 0.5 kcal/mol, activation energy 71.1 ± 0.5 kcal/mol  (loss of ethylene)

---

Start: CC1=C(O)C=CCCO1
1. CC1OCC=CC=C1O; ΔE = 1.1 ± 0.4 kcal/mol, activation energy 35.1 ± 0.4 kcal/mol  ([1,5] hydrogen shift)
2. C=C/C=C\C(O)C(C)=O; ΔE = -2.3 ± 0.4 kcal/mol, activation energy 55.4 ± 0.4 kcal/mol
3. CC1OCCC=CC1=O; ΔE = -8.6 ± 0.4 kcal/mol, activation energy 59.9 ± 0.4 kcal/mol  ([1,3] hydrogen shift)
4. C=C=C(O)/C=C\CCO; ΔE = 28.2 ± 0.4 kcal/mol, activation energy 77.8 ± 0.4 kcal/mol

---

Start: CC1C=CCCP1C
1. C=PCCC/C=C\C; ΔE = 27.5 ± 0.6 kcal/mol, activation energy 62.8 ± 0.6 kcal/mol
2. C=C/C=C\CCPC; ΔE = 23.2 ± 0.6 kcal/mol, activation energy 76.7 ± 0.6 kcal/mol
3. C/C=C/CC/C=P\C; ΔE = 23.5 ± 0.6 kcal/mol, activation energy 78.6 ± 0.6 kcal/mol
4. C[C@@H]1C[C@@H]2CCP1C2; ΔE = -12.8 ± 0.6 kcal/mol, activation energy 98.6 ± 0.6 kcal/mol

---

Start: COP(=O)([O-])OCOC(C)=O
1. C=O.COP(=O)([O-])OC(C)=O; ΔE = 9.3 ± 0.8 kcal/mol, activation energy 26.4 ± 0.8 kcal/mol  (loss of formaldehyde)

---

Start: COP(=O)([O-])OCc1ccc(C(F)(F)F)cc1
1. COP(=O)(O)O[CH-]c1ccc(C(F)(F)F)cc1; ΔE = 32.7 ± 1.2 kcal/mol, activation energy 33.1 ± 1.2 kcal/mol  ([1,4] hydrogen shift)
2. CO[PH](=O)[O-].O=Cc1ccc(C(F)(F)F)cc1; ΔE = 32.2 ± 1.2 kcal/mol, activation energy 111.0 ± 1.4 kcal/mol